Calculated relative energies of isomers, kcal/mol (gas phase, no zero-point energy; best shapes found)

isomer,energy
CC(F)/N=C/C(=O)F,0.0
CC(F)[NH+]=C=C([O-])F,31.7 ± 0.6
CC(F)N=C=C(O)F,42.1 ± 0.6

---

isomer,energy
C=C[C@H]1O[C@H](CC(=C)C)O[SiH2]1,0.0
CC1=CC(=O)O[C@H]([SiH3])[C@H](C)C1,1.4 ± 0.8
C=C(C)CC(=O)OC1CC[SiH2]1,9.1 ± 0.8
C=C(C)CC(=O)OC/C=C\[SiH3],14.7 ± 0.8
C=CC([SiH3])OC(=O)CC(=C)C,17.9 ± 0.8

---

isomer,energy
CC(=O)OC1=CCC=C1,0.0
C#C/C=C/COC(C)=O,32.0 ± 0.4
C=CC=C=COC(C)=O,32.8 ± 0.4
C#CC(C=C)OC(C)=O,37.4 ± 0.4

---

isomer,energy
C=CCOC(=O)CC(C)(C)C,0.0
CC(C)(C)CC(=O)OC1CC1,7.1 ± 0.4
CC(C)(C)CC1(O)C=CCO1,8.9 ± 0.4
C=CCOC1CC(C)(C)CO1,19.2 ± 0.4
C=CCO/C(O)=C/C(C)(C)C,31.2 ± 0.4